Loss of hydrogen bromide, calculated (gas phase, electronic energies; closed-shell steps only; machine-learned potential, ±0.02 eV)

(barrier; eV)
- CCC1(Br)C=CCC1 → Br.CCC1=CCC=C1: 1.52
- C[C@@H]1CO[C@@]1(F)Br → Br.CC1=C(F)OC1: 1.76
- NC[C@@](F)(Br)[C@H](N)F → Br.N/C=C(/F)C(N)F: 2.34
- O[C@@](Cl)(Br)[C@H]1NO1 → Br.O/C(Cl)=C1\NO1: 2.41
- NC[C@@](F)(Br)[C@H](N)F → Br.N/C=C(\F)C(N)F: 2.58
- BrCN1CC1 → Br.C1C2CN12: 2.61